Calculated reactions, lowest barriers found (gas phase, no zero-point energy; products apart; closed-shell steps only; from a machine-learned potential)

reactant: CC1=CC(=O)NCC1
product: CC1=CC(O)=NCC1
barrier: 45.2 ± 0.6 kcal/mol
reaction energy: 10.6 ± 0.6 kcal/mol

reactant: CC1=CC(=O)NCC1
product: CC1=CC[NH2+]C([O-])=C1
barrier: 61.9 ± 0.6 kcal/mol
reaction energy: 36.0 ± 0.6 kcal/mol

reactant: CC1=CC(=O)NCC1
product: C=C1C=C(O)NCC1
barrier: 92.3 ± 0.6 kcal/mol
reaction energy: 20.9 ± 0.6 kcal/mol

reactant: CC1=CC(=O)NCC1
product: C=NC(=O)CC(=C)C
barrier: 94.1 ± 0.6 kcal/mol
reaction energy: 32.1 ± 0.6 kcal/mol

reactant: CC1=CC(=O)NCC1
product: C=C/C(C)=C\C(=N)O
barrier: 95.3 ± 0.6 kcal/mol
reaction energy: 26.1 ± 0.6 kcal/mol

reactant: CC1=CC(=O)NCC1
product: CC1=CCNC(O)=C1
barrier: 100.9 ± 0.6 kcal/mol
reaction energy: 22.2 ± 0.6 kcal/mol

reactant: CC1=CC(=O)NCC1
product: C=NC(=O)C=C(C)C
barrier: 114.3 ± 0.6 kcal/mol
reaction energy: 29.1 ± 0.6 kcal/mol

reactant: CC(=C=C[C@H](C)N)[C@H](O)CN
product: C=CC=C=C(C)C(O)CN.N
barrier: 75.2 ± 0.8 kcal/mol
reaction energy: 13.2 ± 0.8 kcal/mol

reactant: C[BH-](C)/[NH+]=C/C1CCC1
product: CBNC(C)C1CCC1
barrier: 40.1 ± 0.6 kcal/mol
reaction energy: -27.4 ± 0.6 kcal/mol

reactant: CCCNC(C)[SiH3]
product: CCC[NH2+]C(C)[SiH2-]
barrier: 53.9 ± 0.5 kcal/mol
reaction energy: 40.1 ± 0.5 kcal/mol

reactant: CCCNC(C)[SiH3]
product: C=C[SiH3].CCCN
barrier: 67.7 ± 0.5 kcal/mol
reaction energy: 16.4 ± 0.5 kcal/mol

reactant: CCCNC(C)[SiH3]
product: C.CCC/N=C\[SiH3]
barrier: 77.8 ± 2.1 kcal/mol
reaction energy: 15.8 ± 0.5 kcal/mol

reactant: CCCNC(C)[SiH3]
product: C.CCCNC=[SiH2]
barrier: 91.7 ± 0.5 kcal/mol
reaction energy: 31.2 ± 0.5 kcal/mol

reactant: CCCNC(C)[SiH3]
product: C=NC(C)[SiH3].CC
barrier: 104.7 ± 0.5 kcal/mol
reaction energy: 16.6 ± 0.5 kcal/mol

reactant: O=C(Br)C1(CS)CC1
product: Br.O=C1SCC12CC2
barrier: 33.0 ± 0.6 kcal/mol
reaction energy: 12.8 ± 0.6 kcal/mol

reactant: O=C(Br)C1(CS)CC1
product: O=C=C(CS)CCBr
barrier: 58.8 ± 2.1 kcal/mol
reaction energy: 8.3 ± 0.6 kcal/mol

reactant: C=CC(Br)(Br)OC
product: CO/C(Br)=C/CBr
barrier: 35.6 ± 0.5 kcal/mol
reaction energy: -0.8 ± 0.5 kcal/mol

reactant: C=CC(Br)(Br)OC
product: CO/C(Br)=C\CBr
barrier: 38.7 ± 0.5 kcal/mol
reaction energy: -1.3 ± 0.5 kcal/mol

reactant: C=CC(Br)(Br)OC
product: Br.C=C=C(Br)OC
barrier: 46.8 ± 0.5 kcal/mol
reaction energy: 35.0 ± 0.5 kcal/mol

reactant: C=CC(Br)(Br)OC
product: CO[C@]1(Br)C[C@H]1Br
barrier: 49.7 ± 0.5 kcal/mol
reaction energy: 10.1 ± 0.5 kcal/mol

reactant: C=CC(Br)(Br)OC
product: C=O.CC=C(Br)Br
barrier: 57.1 ± 0.5 kcal/mol
reaction energy: 13.8 ± 0.5 kcal/mol

reactant: C=CC(Br)(Br)OC
product: C=CC(=O)Br.CBr
barrier: 62.7 ± 0.6 kcal/mol
reaction energy: -6.3 ± 0.5 kcal/mol